Reactions found by calculation (electronic energies, gas phase; products apart)

[BH:1]([CH2:2][CH2:4][Cl:5])[SiH3:3]>>[BH:1]([CH2:4][CH2:2][SiH3:3])[Cl:5]
broken B1-C2, B1-Si3, C4-Cl5; formed B1-C4, B1-Cl5, C2-Si3
Ea = 14.2 ± 0.4 kcal/mol, ΔE = -40.6 ± 0.3 kcal/mol

[SiH3][BH:1][CH2:2][CH2:3][Cl:4]>>[CH2:2]=[CH2:3].[SiH3][BH:1][Cl:4]
broken B1-C2, C3-Cl4; formed B1-Cl4
Ea = 14.9 ± 0.4 kcal/mol, ΔE = -1.3 ± 0.3 kcal/mol

[SiH3]B[CH2:1][CH2:2][Cl:3]>>[ClH:3].[SiH3]B[CH:1]=[CH2:2]
broken C1-H4, C2-Cl3; formed Cl3-H4
Ea = 52.8 ± 0.3 kcal/mol, ΔE = 15.6 ± 0.3 kcal/mol

* * *

[BH2:1][CH2:2][CH2:3][Cl:4]>>[BH2:1][Cl:4].[CH2:2]=[CH2:3]
broken B1-C2, C3-Cl4; formed B1-Cl4
Ea = 17.3 ± 0.3 kcal/mol, ΔE = -1.7 ± 0.3 kcal/mol

B[CH2:1][CH2:2][Cl:3]>>B[CH:1]=[CH2:2].[ClH:3]
broken C1-H4, C2-Cl3; formed Cl3-H4
Ea = 53.2 ± 0.3 kcal/mol, ΔE = 15.4 ± 0.3 kcal/mol

* * *

N#C[BH:1]C[c:2]1ccc(Cl)c[cH:3]1>>N#C[B:1]1C[C:2]12C=CC(Cl)=C[CH2:3]2
broken B1-H4; formed B1-C2, C3-H4
Ea = 52.6 ± 0.8 kcal/mol, ΔE = 47.6 ± 0.8 kcal/mol

N#C[BH:1]C[c:2]1cc[c:3](Cl)cc1>>N#C[B:1]1C[C@:2]12C=C[C@@H:3](Cl)C=C2
broken B1-H4; formed B1-C2, C3-H4
Ea = 79.7 ± 0.9 kcal/mol, ΔE = 45.9 ± 0.8 kcal/mol

* * *

C([BH2:1])[CH:2]=[CH2:3]>>C1[BH:1][CH:2]1[CH3:3]
broken B1-H4; formed B1-C2, C3-H4
Ea = 22.8 ± 0.3 kcal/mol, ΔE = 11.3 ± 0.3 kcal/mol

* * *

Nc1cc[c:3]([BH:1][CH2:2][O:4][C:5](F)(F)[F:6])cc1>>F[C:5](F)=[O:4].Nc1cc[c:3]([CH2:2][BH:1][F:6])cc1
broken B1-C3, C2-O4, C5-F6; formed B1-F6, C2-C3
Ea = 34.2 ± 1.0 kcal/mol, ΔE = -26.9 ± 1.0 kcal/mol

Nc1cc[c:3]([BH:1][CH2:2][O:4]C(F)(F)F)cc1>>Nc1cc[c:3]([CH2:2][BH:1][O:4]C(F)(F)F)cc1
broken B1-C3, C2-O4; formed B1-O4, C2-C3
Ea = 45.4 ± 1.0 kcal/mol, ΔE = -33.4 ± 1.0 kcal/mol

Nc1ccc([BH:1][CH2:2][O:3]C(F)(F)F)cc1>>Nc1ccc([B:1]([CH3:2])[O:3]C(F)(F)F)cc1
broken B1-H4, C2-O3; formed B1-O3, C2-H4
Ea = 48.1 ± 1.0 kcal/mol, ΔE = -49.5 ± 1.0 kcal/mol

FC(F)(F)OCBc1ccc([NH2:1])[cH:2]c1>>FC(F)(F)OCBC1=C[CH2:2]C(=[NH:1])C=C1
broken N1-H3; formed C2-H3
Ea = 82.9 ± 1.0 kcal/mol, ΔE = 30.7 ± 1.0 kcal/mol

* * *

[BH2:1][CH2:2][F:3]>>[BH:1]([CH3:2])[F:3]
broken B1-H4, C2-F3; formed B1-F3, C2-H4
Ea = 32.7 ± 0.2 kcal/mol, ΔE = -61.2 ± 0.2 kcal/mol

[BH2:1][CH2:2][F:3]>>[BH:1]=[CH2:2].[FH:3]
broken B1-H4, C2-F3; formed F3-H4
Ea = 76.6 ± 0.3 kcal/mol, ΔE = 21.7 ± 0.2 kcal/mol